Easiest reactions found, calculated (electronic energies, gas phase; products apart; closed-shell steps only; machine-learned potential)

C#C/C=C(/Cl)OCBr

| product | reaction energy (kJ/mol) | barrier (kJ/mol) | kind |
|---|---|---|---|
| ClC(OCBr)=C1C=C1 | 111 ± 2 | 398 ± 2 |  |

CC#CC(C)/C(C)=C(\O)CC

| product | reaction energy (kJ/mol) | barrier (kJ/mol) | kind |
|---|---|---|---|
| C/C=C1\[C@H](C)[C@@]1(C)C(=O)CC | -27 ± 2 | 185 ± 2 |  |
| CCC(=O)[C@]1(C)C(C)=C[C@@H]1C | -71 ± 2 | 306 ± 9 |  |

CS[C@H](N)O[C@](C)(N)O

| product | reaction energy (kJ/mol) | barrier (kJ/mol) | kind |
|---|---|---|---|
| CC(N)=O.CSC(N)O | -11 ± 3 | 143 ± 3 |  |
| CC(N)(O)O.CSC=N | 38 ± 3 | 178 ± 3 |  |
| CSC(N)OC(C)=N.O | 27 ± 3 | 236 ± 3 | loss of water |

O=C1CCON1CO

| product | reaction energy (kJ/mol) | barrier (kJ/mol) | kind |
|---|---|---|---|
| C=O.OC1=NOCC1 | 110 ± 2 | 121 ± 2 | loss of formaldehyde |
| C=NOCCC(=O)O | -9 ± 2 | 245 ± 2 |  |
| O=C(CCO)/N=C/O | -139 ± 2 | 269 ± 9 |  |
| O=C(CCO)/N=C\O | -156 ± 2 | 274 ± 9 |  |
| O=CNC(=O)CCO | -191 ± 2 | 278 ± 2 |  |
| C=O.O=C1CN1CO | 117 ± 2 | 309 ± 9 | loss of formaldehyde |